Isomers by computed energy, kcal/mol (electronic energies, gas phase; best shapes found)

CC1CCOP1C[SiH3] < C=CC(C)P(O)C[SiH3] < CCCCO/P=C/[SiH3] < CCCCO/P=C\[SiH3] < C=POCCC(C)[SiH3]
0.0, 8.1 ± 0.6, 15.2 ± 0.6, 16.4 ± 0.6, 23.4 ± 0.6

---

C=CC1(OC)CCC1 < CCC1(OC)C=CC1 < CO[C@]12CC[C@H]1[C@@H]2C
0.0, 3.2 ± 0.3, 8.4 ± 0.3

---

CC(Cl)/C=C/CCO < CC(Cl)C/C=C/CO < CC(Cl)/C=C\CCO < C[C@H](Cl)C[C@@H]1CCO1
0.0, 0.1 ± 0.6, 0.7 ± 0.6, 6.9 ± 0.6

---

F/C=C/C[SiH](F)S < FC(F)CC[SiH]=S < CC([SiH]=S)C(F)F < FC(F)[C@H]1C[Si@H]1S
0.0, 37.1 ± 0.5, 40.0 ± 0.5, 54.7 ± 0.5

---

C[C@]1(Cl)O[C@@H](F)CC1=S < C[C@]1(Cl)O[C@@H](F)C=C1S < F[C@H]1CC(=S)[C@@H](CCl)O1 < C=C(Cl)C(=S)CC(O)F < C[C@]1(Cl)[OH+][C@@H](F)C=C1[S-]
0.0, 1.0 ± 0.6, 3.5 ± 0.6, 13.7 ± 0.6, 53.4 ± 0.6

---

CC(C#N)(C=O)CO < C[C@]1(C#N)CO[C@@H]1O < CC1(C=O)COC1=N
0.0, 10.3 ± 0.6, 11.5 ± 0.6

---

N=C/C=C(\N)Cl < C/N=C/C(=N)Cl < N=C(Cl)C1CN1 < N=C1CNC1Cl < C=[NH+][CH-]C(=N)Cl < N/C(Cl)=C1\CN1
0.0, 2.0 ± 0.4, 10.9 ± 0.4, 14.4 ± 0.4, 19.9 ± 0.5, 32.4 ± 0.4

---

Cc1cc(F)nc(OC#N)n1 < CC1(F)C=C(N=C=O)N=C=N1 < CC1(F)C2=CN=C(OC#N)N21 < CC1(F)C=C=NC(OC#N)=N1 < CC1(F)C#CN=C(OC#N)N1
0.0, 37.6 ± 0.8, 75.1 ± 0.8, 75.4 ± 0.8, 91.3 ± 0.8

---

C/C(CCl)=[O+]/[B-](F)(F)F < FB(F)OCC(F)CCl < FCC(CCl)OB(F)F < F[B-](F)(F)[O+]1CC1CCl
0.0, 14.5 ± 0.6, 15.6 ± 0.6, 25.4 ± 0.6

---

CN(N)C(=O)C(C)(O)O < CN(N)C(C)(O)C(=O)O < C/[N+]([NH-])=C(/O)C(C)(O)O < C/N=C(/ON)C(C)(O)O
0.0, 2.9 ± 0.6, 32.6 ± 0.6, 35.5 ± 0.6